Calculated relative energies of isomers, kcal/mol (gas phase, electronic energies; best shapes found)

| isomer | energy |
|---|---|
| CC#C[Si](=S)CCC | 0.0 |
| CC#C[Si@H]1S[C@@H]1CC | 14.6 ± 0.6 |
| CC#C[SiH2]C(=S)CC | 33.9 ± 0.6 |
| CC#C[Si-]1[SH+]C1CC | 44.0 ± 0.6 |

---

| isomer | energy |
|---|---|
| C[C@H]1C=C(CN)S[C@H](C#N)[SiH2]1 | 0.0 |
| C/C=C/C(CN)SC(=[SiH2])C#N | 39.0 ± 0.8 |
| C[C@@H]1[SiH2]C=C=N[C@@H]1C(=S)CN | 40.3 ± 0.8 |
| C[C@H]1C=C(CN)S[C@@]2(C=N2)[SiH2]1 | 42.5 ± 0.8 |

---

| isomer | energy |
|---|---|
| N=C1C=CC=C1N=C=O | 0.0 |
| NC1=C2C(=O)N=C2C=C1 | 39.3 ± 2.1 |
| NC1=CC=C2C(=O)N=C12 | 44.0 ± 2.1 |
| N=C1CC=C=C1N=C=O | 58.1 ± 2.1 |
| NC1=CC=C=C1N=C=O | 59.4 ± 2.1 |
| NC1=C(N=C=O)C=C=C1 | 60.4 ± 2.1 |

---

| isomer | energy |
|---|---|
| N[C@H]1CN[Si@@H](N)C1 | 0.0 |
| N[C@H]1CN[Si@H](N)C1 | 0.6 ± 0.5 |
| N=CC(N)C[SiH2]N | 35.4 ± 0.5 |
| NC1CNN[SiH2]C1 | 54.4 ± 0.5 |
| C=NN[SiH2]CCN | 61.9 ± 0.5 |
| C[SiH2]NNCC=N | 65.9 ± 0.5 |

---

| isomer | energy |
|---|---|
| CSC(C)CC#N | 0.0 |
| CSC(C)(C)C#N | 0.0 |
| C=C(SC)C(C)=N | 14.4 ± 0.5 |
| C=C(N)C(=C)SC | 17.8 ± 0.5 |
| CSC1(C)CC1=N | 36.9 ± 0.5 |

---

| isomer | energy |
|---|---|
| CC[Si@H](OC)[C@@H](C)Cl | 0.0 |
| CC[Si@H](Cl)[C@H](C)OC | 3.7 ± 0.6 |
| CC[SiH2]C(C)(Cl)OC | 38.3 ± 0.6 |

---

| isomer | energy |
|---|---|
| CC/C(=N/O)C(=O)C(C)=N | 0.0 |
| CC/C(N=O)=C(/O)C(C)=N | 14.7 ± 2.1 |
| CC(=N)/C(O)=C1\CCN1O | 20.6 ± 0.7 |

---

| isomer | energy |
|---|---|
| CCC/C=C(/C)C(=O)[SiH3] | 0.0 |
| CC/C=C/C(C)=C(\O)[SiH3] | 1.1 ± 0.6 |
| CC[C@H]1C=C(C)[C@]1(O)[SiH3] | 12.2 ± 0.7 |

---

| isomer | energy |
|---|---|
| C=C/C(C)=C(\C=S)ON | 0.0 |
| CC1=CCC1(C=S)ON | 9.5 ± 0.6 |
| C[C@]12C=C[C@@]1(ON)[C@H]2S | 35.4 ± 0.6 |

---

| isomer | energy |
|---|---|
| C=C(C)C(=O)C(C=O)CC | 0.0 |
| C=C=C(OC)C(C=O)CC | 36.7 ± 0.4 |
| C=C=C(OC)/C(=C\O)CC | 42.0 ± 0.4 |
| C=C1[C@H](OC)[C@]1(C=O)CC | 42.4 ± 0.4 |